Calculated relative energies of isomers, kcal/mol (gas phase, electronic energies; best shapes found; ±0.5 kcal/mol)

COC(C)(O)/C=C(/C)[O-] < C=C([O-])CC(C)(O)OC < COC(C)([O-])CC(C)=O < COC(C)(O)/C=C(\C)[O-] < [CH2-]C(O)(CC(C)=O)OC
0, 4, 7, 15, 43